Computed activation energies (electronic energies, gas phase; relative to separate molecules; closed-shell steps only; from a machine-learned potential, ±3 kJ/mol)

reactant: CO[C@@H]1[CH2:1][C@@H:2]1N[OH:3]
product: COC([CH3:1])/[CH:2]=[NH+]/[O-:3]
bonds: broken C1-C2, O3-H4; formed C1-H4
barrier: 218 kJ/mol

reactant: CO[C@H]1[CH2:1][C@H:2]1[NH:3][OH:4]
product: COC([CH2:1][OH:4])[CH:2]=[NH:3]
bonds: broken C1-C2, N3-O4; formed C1-O4
barrier: 223 kJ/mol

reactant: CO[C@H]1[CH2:1][C@H:2]1[NH:3]O
product: COC([CH3:1])/[CH:2]=[N:3]/O
bonds: broken C1-C2, N3-H4; formed C1-H4
barrier: 228 kJ/mol

reactant: CO[C@H]1C[C@H:1]1[NH:2][OH:3]
product: COC1C[C:1]1=[NH:2].[OH2:3]
bonds: broken C1-H4, N2-O3; formed O3-H4
barrier: 287 kJ/mol

reactant: CO[C:2]#C[NH:1]C.c1c[c:4](=[O:3])onn1
product: CO[C:2](=C=[N:1]C)[C:4]1([OH:3])C=CN=NO1
bonds: broken N1-H5; formed C2-C4, H5-O3
barrier: 82 kJ/mol

reactant: CO[C:2]#C[NH:1]C.O=c1cc[n:3][n:4]o1
product: CO[C:2](=C=[N:1]C)[N:3]1C=CC(=O)O[NH:4]1
bonds: broken N1-H5; formed C2-N3, H5-N4
barrier: 113 kJ/mol

reactant: CO[C:2]#C[NH:1]C.O=c1cc[n:3][n:4]o1
product: CO[C:2](=C=[N:1]C)[N:4]1OC(=O)C=C[NH:3]1
bonds: broken N1-H5; formed C2-N4, H5-N3
barrier: 124 kJ/mol